Easiest reactions found, calculated (gas phase, electronic energies; closed-shell steps only; ±4 kJ/mol)

CS(=O)(=O)C(Cl)CCc1ccc(F)cc1
* CS(=O)(O)=C(Cl)CCc1ccc(F)cc1, ΔE = +202 kJ/mol   Ea = 275 kJ/mol
* CS(=O)(=CCl)OCCc1ccc(F)cc1, ΔE = +238 kJ/mol   Ea = 439 kJ/mol